Calculated reactions, lowest barriers found (gas phase, electronic energies; products apart; closed-shell steps only; machine-learned potential, ±0.5 kcal/mol)

{"reactant": "CC1(F)CC(=O)N1", "reactions_kcal_mol": [{"product": "C=C(C)F.N=C=O", "barrier": 51, "reaction_energy": 15, "type": "retro-[2+2] cycloaddition"}, {"product": "CC(=N)CC(=O)F", "barrier": 55, "reaction_energy": -2}, {"product": "C=C1CC(=O)N1.F", "barrier": 55, "reaction_energy": 20, "type": "loss of hydrogen fluoride"}, {"product": "CC1=CC(=O)N1.F", "barrier": 57, "reaction_energy": 32, "type": "loss of hydrogen fluoride"}, {"product": "CC1=NC(=O)C1.F", "barrier": 57, "reaction_energy": 25, "type": "loss of hydrogen fluoride"}, {"product": "CC1(F)CC(O)=N1", "barrier": 64, "reaction_energy": 16, "type": "[1,3] hydrogen shift"}, {"product": "CC(C)(F)N=C=O", "barrier": 99, "reaction_energy": -8}]}

---

{"reactant": "C=C[C@@H]1CC[C@@H](OC)C1=O", "reactions_kcal_mol": [{"product": "C=CC(OC)C(=O)/C=C\\C", "barrier": 65, "reaction_energy": 15}, {"product": "CO[C@@H]1CCC2=CCO[C@H]21", "barrier": 67, "reaction_energy": 7}, {"product": "C=C.COC1CC=CC1=O", "barrier": 81, "reaction_energy": 21, "type": "loss of ethylene"}]}

---

{"reactant": "N[C@@]12OC(C(=O)F)=NC[C@@H]1O2", "reactions_kcal_mol": [{"product": "N=C1OC(C(=O)F)=NCC1O", "barrier": 28, "reaction_energy": -15}, {"product": "N=C1OCCN=C(C(=O)F)O1", "barrier": 72, "reaction_energy": -3}]}